Calculated barriers (gas phase, electronic energies; from a machine-learned potential, ±3 kJ/mol)

Reactant: CC#CC(/C=N/C)=C(C)C
Product: C=C(C)C(=C=CC)/C=N/C
Barrier: 218 kJ/mol